Loss of ammonia, calculated barrier and reaction energy (gas phase, electronic energies; products apart; closed-shell steps only; machine-learned potential, ±0.6 kcal/mol)

barrier, reaction energy in kcal/mol
COC[C@@H]1C=C[C@@H](N)C=C1 → COCc1ccccc1.N: 42.9, -20.5
CCC(C)(Cl)CC(N)=O → CCC(C)(Cl)C=C=O.N: 82.2, 38.9
C/C=C(/CCC)C(N)[SiH3] → C=C/C(=C/[SiH3])CCC.N: 55.5, 7.7
N/N=C(/F)C(N)(O)CP → N.N/N=C(/F)C(=O)CP: 38.3, 5.2
C=C1C[C@H](SN)C(=O)C[C@@H]1C → C=C1CC(=S)C(=O)CC1C.N: 52.0, 12.5
CCC[C@H](C)[C@@H](C)CN → C=C(C)C(C)CCC.N: 78.3, 10.7